Isomers, calculated energies in kJ/mol (gas phase, electronic energies; best shapes found)

C[C@@H]1CCC[C@]1(C)O  0
CCCC(C)C(C)=O  11 ± 1
CCC/C(C)=C(\C)O  57 ± 1
C=C(O)C(C)CCC  58 ± 1

---

C=C(Cl)SC(=S)CC  0
C=C[C@@]1(S)S[C@]1(C)Cl  22 ± 2
C=C(Cl)S/C(S)=C\C  28 ± 2
C=C(Cl)[SH+]/C([S-])=C\C  206 ± 2

---

C/C(C=O)=C(/C)N(C)P  0
C/C(C(C)C=O)=[N+](\C)[PH-]  68 ± 3
C/C(=C\[O-])C(C)[N+](C)=P  119 ± 9

---

C=NN(Br)C(=O)OC  0
COC1OC=NN1Br  42 ± 2
[CH]NN(Br)C(=O)OC  175 ± 2

---

CC/C(C)=C(\F)C#CCBr  0
C[C@@H]1[C@H](C)[C@]1(F)C#CCBr  45 ± 3
CCC(C)C(F)=C=C=CBr  50 ± 3

---

O=P(O)(O)CF  0
OP1(O)(F)CO1  64 ± 2
O=P([O-])([OH2+])CF  131 ± 2
OP(O)(O)=CF  203 ± 2

---

CNc1ccco1  0
C/N=C1/C=CCO1  8 ± 2
CN=C=CCC=O  101 ± 2
CN=C=C/C=C\O  118 ± 2
C=CC1C(=O)N1C  136 ± 2
CNC1=C=CCO1  185 ± 2
CN=C=CC1CO1  189 ± 2

---

C=C(C=O)/C=C(\C)C(C)P  0
C=C(C=O)/C=C(/C)C(C)P  5 ± 3
C#C[C@H](O)/C=C(\C)[C@H](C)P  133 ± 3
C=C([C@@H]1C(=C)[C@@H]1O)[C@H](C)P  142 ± 3

---

CC1=CSNCC1  0
CC(C=S)CC=N  27 ± 2
C=C(C=S)CCN  38 ± 2
C=C/C(C)=C\SN  52 ± 2
C=C(C)[CH-]/[S+]=N\C  157 ± 2

---

CC(N)([O-])Cc1cccs1  0
CC(N)(O)Cc1[c-]ccs1  53 ± 3
CC(N)(O)[CH-]c1cccs1  57 ± 3
CC(N)(O)Cc1c[c-]cs1  92 ± 3
[CH2-]C(N)(O)Cc1cccs1  134 ± 3